Easiest reactions found, calculated (electronic energies, gas phase; products apart; from a machine-learned potential, ±0.014 eV)

**CC(C)(O)OCCO**

| product | reaction energy (eV) | barrier (eV) | kind |
|---|---|---|---|
| CC(C)=O.OCCO | 0.47 | 1.94 | loss of acetone |
| CC1(C)OCCO1.O | 0.21 | 3.18 | loss of water |
| C=COC(C)(C)O.O | 0.46 | 3.30 | loss of water |
| C=C(C)OCCO.O | 0.77 | 3.31 | loss of water |
| C=CO.CC(C)(O)O | 0.49 | 3.39 |  |
| C.CC(=O)OCCO | -0.17 | 3.49 | loss of methane |
| C=O.COC(C)(C)O | 0.96 | 4.69 | loss of formaldehyde |